Computed reactions and their energies (electronic energies, gas phase; products apart; from a machine-learned potential, ±0.7 kcal/mol)

# CC(=C=CN)OC(C)(C)Cl

| product | reaction energy (kcal/mol) |
|---|---|
| CC#CC=N.CC(C)=O.Cl | 20.7 |
| CC#CC(N)Cl.CC(C)=O | 6.9 |
| CC#CC=N.CC(C)(O)Cl | 12.0 |
| C=C(C)Cl.CC(=O)/C=C\N | -16.6 |
| C/C(=C\C=N)OC(C)(C)Cl | -16.9 |
| CC(=O)/C(=C\N)C(C)(C)Cl | -37.0 |